Calculated barriers (gas phase, electronic energies; relative to separate molecules; closed-shell steps only; machine-learned potential)

reaction, barrier (kJ/mol)
CC(C)C1=CSCCCC1C -> C=CC[C@H](C)[C@H](C=S)C(C)C | 227 ± 3
CC(C)C1=CSCCCC1C -> C=CCC(C)/C(=C\S)C(C)C | 317 ± 9
CC(C)C1=CSCCCC1C -> CCCCCSC=C=C(C)C | 419 ± 9
CC(C)C1=CSCCCC1C -> C=C/C(=C\SCCC)C(C)C | 484 ± 3
N=C(CS)C1CCCC=N1 -> N=C1CS[C@H]2CCC[C@@H]1N2 | 122 ± 3
N=C(CS)C1CCCC=N1 -> N#CC1CCCC=N1.[CH2-][SH2+] | 299 ± 3
N=C(CS)C1CCCC=N1 -> C1=NCCCC1.N=C=CS | 323 ± 3
N=C(CS)C1CCCC=N1 -> N/C(=C\S)C1CCCC=N1 | 324 ± 3
N=C(CS)C1CCCC=N1 -> C=S.N=CC1CCCC=N1 | 343 ± 3
N=C(CS)C1CCCC=N1 -> CS.N#CC1CCCC=N1 | 406 ± 3
N=C(CS)C1CCCC=N1 -> C1=NCCCC1.N#CCS | 412 ± 3
CC(C)(C)C(C)(N)ON -> CC(=N)C(C)(C)C.NO | 211 ± 3
CC(C)(C)C(C)(N)ON -> C=C(ON)C(C)(C)C.N | 308 ± 3
CC(C)(C)C(C)(N)ON -> CC(C)(C)C(N)(O)CN | 362 ± 9
CCC1=C[SiH2]1.S/C=N\C1=CS1 -> CCC1(N(C=S)C2=CS2)C[SiH2]1 | 123 ± 3
C=C(C)/C(=C\N)CC(=O)Cl -> CC(C)=C(C=N)CC(=O)Cl | 188 ± 3
C=C(C)/C(=C\N)CC(=O)Cl -> CC1=C(CC(=O)Cl)C(N)C1 | 220 ± 3
C=C(C)/C(=C\N)CC(=O)Cl -> C.C=C=C(C=N)CC(=O)Cl | 343 ± 3
C=C(C)/C(=C\N)CC(=O)Cl -> CC1=C2C[C@](Cl)(C1)O[C@@H]2N | 371 ± 3
ClC1C2[BH2-][S+]12.FC(F)=C(F)Cl -> FC(F)C(F)(Cl)[BH-]1C2C(Cl)[S+]12 | 43 ± 3
ClC1C2[BH2-][S+]12.FC(F)=C(F)Cl -> FC(F)[C@](F)(Cl)B[C@@H]1S[C@@H]1Cl | 47 ± 3
ClC1C2[BH2-][S+]12.FC(F)=C(F)Cl -> FB[C@H]1S[C@H]1Cl.FC(F)=CCl | 222 ± 3